Calculated relative energies of isomers, kJ/mol (gas phase, electronic energies; best shapes found; ±2 kJ/mol)

isomer,energy
CC(C)C(=O)C(C)Br,0
C=CC(O)(Br)C(C)C,53
CC(C)=C(Br)C(C)O,57
C[C@@H](O)[C@@]1(Br)C[C@H]1C,88
CC(C)[C@]1(Br)O[C@@H]1C,93

isomer,energy
COc1ccc(C(O)Cl)cc1,0
COC1=CCC(Cl)(C=O)C=C1,104
O[C@H](Cl)[C@@H]1C=C[C@]2(C=C1)CO2,143

isomer,energy
CC(=O)OCC(=O)F,0
C=C1OCC(O)(F)O1,110
C=C(O)OCC(=O)F,122
CC(=O)OC1(F)CO1,137
CC1(O)OC=C(F)O1,154

isomer,energy
CN(C=O)CNCO,0
CNCNCOC=O,35
CN1CNCOC1O,38
C=NCN(C)C(O)O,87
C=NCOC(O)NC,102

isomer,energy
N#CC1=CCOC=N1,0
N#CC1=NCOC=C1,14
N#C[C@]12C[C@H]1OC=N2,40
C=N/C(C#N)=C\C=O,44
N=C=C1C=COC=N1,88

isomer,energy
C[C@]1(O)CCC[C@@H](CN)C1=O,0
CC1(O)CCCC(CN)=C1O,25
CCCC(CN)C(=O)C(C)=O,55